Isomers, calculated energies in kJ/mol (electronic energies, gas phase; best shapes found; machine-learned potential, ±3 kJ/mol)

isomer,energy
C[C@H]1CCO[C@@](C)(CN)OC1,0
C=C[C@H](C)O[C@@](C)(CN)OC,91
C/C=C/COC(C)(CN)OC,93